[3,3] sigmatropic shift, calculated reaction energy (gas phase, no zero-point energy; closed-shell steps only; machine-learned potential, ±0.02 eV)

reaction energy in eV
C=C=C=C(C)OC=N | C=C(C#CC)NC=O | -1.30
C=NCC1N=C1C | C=NCC1(C)C=N1 | 0.23
C=C(C=O)OC#N | C=C=CON=C=O | 2.17
C#CC=C=CNC(C)=O | C#CC(C#C)OC(C)=N | 1.13
CC=C=CCOC=N | C=C/C(=C/C)NC=O | -1.34
C=CC(N)(C=N)CC#N | C=C=NC/C=C(/N)C=N | 1.01